Computed reactions and their energies (gas phase, electronic energies; products apart; closed-shell steps only)

reaction, reaction energy (kcal/mol)
CN[C@@](C)(F)O[C@]1(C)S[C@H]1F >> C/N=C(/C)O[C@]1(C)S[C@H]1F.F  14.7 ± 0.8
CN[C@@](C)(F)O[C@]1(C)S[C@H]1F >> CN[C@@](C)(F)O[C@@](C)(F)C=S  -4.1 ± 0.8
CN[C@@](C)(F)O[C@]1(C)S[C@H]1F >> C=C(O[C@](C)(F)NC)[C@H](F)S  5.1 ± 0.8
CN[C@@](C)(F)O[C@]1(C)S[C@H]1F >> C=C1SC1F.CNC(C)(O)F  23.9 ± 0.8
CC[C@@]1(C)NNC(=O)O[C@@H]1F >> CC[C@@]1(C)NN=C(O)O[C@@H]1F  12.9 ± 0.8
CC[C@@]1(C)NNC(=O)O[C@@H]1F >> CCC(C)(NNC=O)C(=O)F  2.5 ± 0.8
CC[C@@]1(C)NNC(=O)O[C@@H]1F >> CC[C@@](C)(NN=C=O)[C@H](O)F  19.8 ± 0.8
CC[C@@]1(C)NNC(=O)O[C@@H]1F >> C/C=C(\C)C(F)OC(=O)NN  10.0 ± 0.8
CC[C@@]1(C)NNC(=O)O[C@@H]1F >> CC[C@]1(C)[C@@H](F)O[C@]2(O)NN21  30.5 ± 0.8
COC(=O)C1=C(C=C=N)CS1 >> COC1=C2SCC2=CC(=N)O1  1.3 ± 0.8
COC(=O)C1=C(C=C=N)CS1 >> CO/C([O-])=C1[S+]=CC/1=C\C=N  29.5 ± 2.1
COC(=O)C1=C(C=C=N)CS1 >> COC(=O)C(=C=CC#N)SC  -3.3 ± 0.8